Isomers by computed energy, kcal/mol (gas phase, no zero-point energy; best shapes found)

NC(=O)NCCF  0
NC(=O)C(N)CF  6 ± 1
N[C@]1(O)N[C@@H]1CF  43 ± 1

C[C@@H]1CCC2=N[C@H]2[C@@]1(F)SN  0
C=C1N[C@H]1[C@@](F)(SN)C(=C)C  17 ± 1
CC1(C)CC2=N[C@H]2[C@@]1(F)SN  17 ± 1
C=C1[C@H]2N1C(C)(C)[C@]2(F)SN  23 ± 1

COC(=N)/C(S)=C(/N)O  0
COC(=N)/C(S)=C(\N)O  4 ± 1
CO/C(=C\S)NC(N)=O  4 ± 1
COC1=C(S)C(N)(O)N1  35 ± 1

OC(/C=C\Cl)c1ccc(F)cc1  0
O[C@]1(c2ccc(F)cc2)C[C@@H]1Cl  6 ± 1
Fc1ccc([C@H]2O[C@@H]2CCl)cc1  8 ± 1

C#CCC(C=C)SC#N  0
C#C[C@H]1[C@H](C)[C@@H]1SC#N  4 ± 1
C[C@H]1C=C=C[C@H]1SC#N  30 ± 2

CC(C)(C)/C=[O+]/[B-](F)(F)F  0
CC(C)(C)C(F)OB(F)F  5 ± 1
CC1(C)CC1[OH+][B-](F)(F)F  18 ± 1

C=C/C=C/C(O)S(C)(=O)=O  0
CS(=O)(=O)[C@H](O)[C@H]1C=CC1  11 ± 1
C=C/C=C/C(O)S(=C)(=O)O  48 ± 1
C=C/C=C/C1OS1(C)(=O)O  54 ± 1

O=C(O)/C=C/C(O)C(F)(F)F  0
OC(O)=C/C=C(/O)C(F)(F)F  22 ± 1
O=C1O[C@H]1C[C@@H](O)C(F)(F)F  28 ± 1
OC(O)=C=CC(O)C(F)(F)F  43 ± 1

CC#CCBS  0
BSCC#CC  12 ± 1
C/C=C1\C2[BH2-][S+]12  19 ± 1
CC#CC1[BH2-][SH+]1  28 ± 1
C=C=C=C[BH2-][SH2+]  50 ± 1

C/C=C(/O)C(F)(F)F  0
C=CC(F)C(O)(F)F  0
C=CC(O)C(F)(F)F  1 ± 1
OC/C=C/C(F)(F)F  1 ± 1
OC1(C(F)(F)F)CC1  5 ± 1
C[C@H]1O[C@@H]1C(F)(F)F  9 ± 1
C[C@H]1O[C@H]1C(F)(F)F  11 ± 1